Calculated start, saddle point and product (electronic energies, gas phase; from a machine-learned potential, ±0.5 kcal/mol)

N#CC1(C#N)COC1Cl → C=O.N#CC(C#N)=CCl (retro-[2+2] cycloaddition)

Start (Å)
N 1.555 2.243 0.721
C 0.962 1.355 0.274
C 0.247 0.203 -0.256
C 0.486 0.035 -1.686
N 0.639 -0.131 -2.820
C 0.369 -1.123 0.542
O -1.062 -1.273 0.538
C -1.270 0.042 0.090
Cl -1.832 1.133 1.362
H 0.759 -0.974 1.547
H 0.869 -1.938 0.029
H -1.967 0.110 -0.738

Saddle point (Å), 52.0 kcal/mol above the start
N 1.756 2.311 -0.806
C 1.312 1.404 -0.228
C 0.692 0.324 0.433
C 0.748 0.217 1.843
N 0.742 0.068 2.996
C -1.662 -0.006 -0.280
O -1.118 -1.141 -0.075
C 0.387 -0.940 -0.293
Cl 0.703 -0.861 -2.008
H -2.704 0.076 0.004
H -1.172 0.771 -0.848
H 0.787 -1.864 0.106

Product (Å), 4.5 kcal/mol from the start
N 1.955 2.484 -0.748
C 1.675 1.480 -0.243
C 1.307 0.249 0.386
C 1.267 0.206 1.816
N 1.225 0.174 2.972
C -2.406 -0.175 -0.296
O -1.894 -1.239 -0.053
C 0.978 -0.849 -0.320
Cl 0.989 -0.881 -2.013
H -3.478 -0.001 -0.135
H -1.820 0.671 -0.689
H 0.674 -1.761 0.164

Changing bonds at start, saddle and product (Å; atoms numbered as listed): C3-C6 1.55, 2.48, 3.80; O7-C8 1.40, 1.54, 2.91


N=C1CCCNN1 → NC1=NNCCC1 ([1,3] hydrogen shift)

Start (Å)
N 0.388 0.692 2.409
C 0.068 0.313 1.234
C -0.183 1.198 0.040
C 0.323 0.564 -1.252
C -0.172 -0.867 -1.329
N 0.369 -1.604 -0.192
N -0.194 -1.042 1.032
H 0.432 1.705 2.448
H -1.264 1.345 -0.032
H 0.274 2.169 0.220
H -0.023 1.135 -2.113
H 1.413 0.557 -1.265
H 0.187 -1.361 -2.230
H -1.270 -0.877 -1.333
H -0.028 -2.535 -0.224
H 0.188 -1.553 1.818

Saddle point (Å), 41.2 kcal/mol above the start
N 0.335 0.499 2.385
C 0.042 0.287 1.103
C -0.108 1.233 -0.042
C 0.363 0.530 -1.318
C -0.191 -0.885 -1.369
N 0.344 -1.658 -0.247
N -0.023 -1.028 0.980
H -0.056 1.313 2.845
H -1.162 1.509 -0.129
H 0.458 2.142 0.148
H 0.046 1.088 -2.197
H 1.452 0.478 -1.327
H 0.117 -1.387 -2.284
H -1.288 -0.843 -1.346
H -0.110 -2.561 -0.225
H 0.291 -0.877 2.252

Product (Å), -8.5 kcal/mol from the start
N 0.110 0.530 2.384
C 0.122 0.047 1.074
C 0.103 1.106 0.005
C 0.368 0.515 -1.376
C -0.249 -0.868 -1.433
N 0.395 -1.679 -0.414
N 0.219 -1.216 0.900
H -0.494 1.325 2.516
H -0.874 1.598 0.033
H 0.842 1.867 0.262
H -0.036 1.159 -2.154
H 1.441 0.417 -1.539
H -0.077 -1.343 -2.398
H -1.334 -0.793 -1.267
H 0.050 -2.627 -0.418
H -0.080 -0.200 3.055

Bond lengths, start to saddle to product (Å; atoms in order): N7-H16 1.01, 1.32, 2.40; N1-H16 2.33, 1.38, 1.01


NC(=C=O)C1CC1 → NC1=CCCC1=O ([1,3] shift of a group)

Start (Å)
N 0.220 -1.655 -1.345
C 0.572 -0.705 -0.331
C 1.822 -0.304 -0.180
O 2.936 0.018 -0.037
C -0.487 -0.175 0.555
C -0.309 1.159 1.224
C -1.301 1.013 0.105
H 0.019 -1.217 -2.233
H 0.929 -2.361 -1.481
H -1.024 -0.931 1.115
H 0.597 1.709 1.021
H -0.688 1.266 2.228
H -2.351 1.028 0.351
H -1.040 1.452 -0.847

Saddle point (Å), 42.0 kcal/mol above the start
N 0.370 -1.900 -1.270
C 0.369 -0.789 -0.422
C 1.415 -0.084 0.080
O 2.533 0.021 0.464
C -0.817 -0.288 0.202
C 0.019 1.271 1.020
C -1.203 1.140 0.176
H 0.004 -1.734 -2.194
H 1.252 -2.383 -1.315
H -1.460 -1.003 0.718
H 0.793 1.969 0.742
H -0.105 1.110 2.081
H -2.152 1.351 0.658
H -1.126 1.617 -0.795

Product (Å), -46.2 kcal/mol from the start
N 0.554 -2.087 -0.741
C 0.118 -0.850 -0.326
C 1.100 0.070 0.285
O 2.290 -0.149 0.363
C -1.098 -0.275 -0.327
C 0.356 1.302 0.758
C -1.096 1.091 0.304
H 0.046 -2.516 -1.494
H 1.555 -2.128 -0.851
H -1.997 -0.724 -0.729
H 0.818 2.192 0.335
H 0.449 1.371 1.841
H -1.794 1.142 1.139
H -1.406 1.856 -0.410

Bond lengths, start to saddle to product (Å; atoms in order): C5-C6 1.50, 1.95, 2.40; C3-C6 2.94, 2.16, 1.51